Calculated reaction energies (gas phase, no zero-point energy; reactants and products apart; machine-learned potential, ±3 kJ/mol)

**CC1=NC1C=N.NNC1=NC1**
→ C=C1[C@H](C=N)N1[C@@]1(NN)CN1: reaction energy -55 kJ/mol
→ C[C@]1(N2C[C@@H]2NN)N=C1C=N: reaction energy -67 kJ/mol
→ CC1=N[C@H]1[C@@H](N)N(N)C1=NC1: reaction energy -77 kJ/mol
→ CC1=N[C@H]1[C@H](N)[C@]1(NN)C=N1: reaction energy -58 kJ/mol

**CC1C=CC(C)(C)P1O**
→ C/C=C/CC(C)(C)P=O: reaction energy 70 kJ/mol
→ C/C=C\CC(C)(C)P=O: reaction energy 74 kJ/mol
→ CC1=PC(C)(C)C=C1.O: reaction energy 104 kJ/mol
→ CC/C=C\C(C)(C)P=O: reaction energy 75 kJ/mol
→ CC(C)/C=C\C(C)P=O: reaction energy 78 kJ/mol
→ C.Cc1ccc(C)p1O: reaction energy 65 kJ/mol
→ C[C@H]1C[C@@H]2C[C@]2(C)P1O: reaction energy 19 kJ/mol

**C/C(CS)=C(\C=S)C(C)F**
→ C[C@H](F)/C(=C/S)[C@@]1(C)CS1: reaction energy -5 kJ/mol
→ C=C(C)/C(=C\SS)C(C)F: reaction energy -4 kJ/mol
→ C=C/C(C=S)=C(/C)CS.F: reaction energy 67 kJ/mol